[2,3] sigmatropic shift, calculated barrier and reaction energy (electronic energies, gas phase; from a machine-learned potential, ±3 kJ/mol)

barrier, reaction energy in kJ/mol
COC/C=C/C(C=O)[N+](=O)[O-]>>COCC(/C=C/C=O)ON=O  164  -18
O=CC(/C=C/C1CCC1)[N+](=O)[O-]>>O=C/C=C/C(ON=O)C1CCC1  148  -22
Cc1ccc(/C=C/C(C=O)[N+](=O)[O-])cc1>>Cc1ccc(C(/C=C\C=O)ON=O)cc1  146  3
O=C/C=C/C(C=O)[N+](=O)[O-]>>O=C/C=C/C(C=O)ON=O  171  -1
O=CC(/C=C/C1CCC1)[N+](=O)[O-]>>O=C/C=C\C(ON=O)C1CCC1  154  -11
CS(=O)/C=C/C(C=O)S(C)=O>>CSOC(/C=C/C=O)S(C)=O  101  4
C=CC(C=O)[N+](=O)[O-]>>O=C/C=C/CON=O  162  -18
CS(=O)C(C=O)/C=C/S>>CSOC(S)/C=C/C=O  76  0
C=CC(C=O)[N+](=O)[O-]>>O=C/C=C\CON=O  166  -12
COC/C=C\C(C=O)[N+](=O)[O-]>>COCC(/C=C/C=O)ON=O  166  -19